Lowest calculated barriers found (gas phase, no zero-point energy; products apart; closed-shell steps only; from a machine-learned potential)

{"reactant": "C=CCN(CO)OC", "reactions_kcal_mol": [{"product": "C=CCNOC.C=O", "barrier": 46.9, "reaction_energy": 21.1, "error": 0.6, "type": "loss of formaldehyde"}, {"product": "C=CC.CO/N=C/O", "barrier": 52.2, "reaction_energy": 3.7, "error": 0.6, "type": "loss of propene"}, {"product": "C=C/C=N\\CO.CO", "barrier": 58.0, "reaction_energy": -18.1, "error": 0.6, "type": "loss of methanol"}, {"product": "CON1COC(C)C1", "barrier": 62.7, "reaction_energy": -11.7, "error": 0.6}]}

{"reactant": "CC[C@@](C=O)(CBr)[C@H](C)OC", "reactions_kcal_mol": [{"product": "C=CC(C=O)(CC)CBr.CO", "barrier": 70.4, "reaction_energy": 19.0, "error": 0.8, "type": "loss of methanol"}]}

{"reactant": "C=C[C@@H]1[SiH2]C[C@@]2(CO2)C1=O", "reactions_kcal_mol": [{"product": "C=CC1[SiH2]OCC(=C)C1=O", "barrier": 40.5, "reaction_energy": -38.3, "error": 0.8}, {"product": "C=C[C@@H]1[SiH2]C[C@H](C=O)C1=O", "barrier": 51.1, "reaction_energy": -21.1, "error": 2.1}, {"product": "C=CC1[SiH2]C=C(CO)C1=O", "barrier": 57.2, "reaction_energy": -17.2, "error": 0.7}, {"product": "C1=C2[SiH2]C[C@@]3(CO3)[C@@H]2OC1", "barrier": 66.7, "reaction_energy": 4.0, "error": 0.7}, {"product": "C#C.OC1=C[SiH2]CC12CO2", "barrier": 67.8, "reaction_energy": 37.8, "error": 0.7, "type": "loss of acetylene"}, {"product": "C=C/C=[SiH]/CC1(C=O)CO1", "barrier": 68.3, "reaction_energy": 32.2, "error": 0.8}, {"product": "C=CC1=C(O)C2(CO2)C[SiH2]1", "barrier": 68.9, "reaction_energy": -5.6, "error": 0.7, "type": "[1,3] hydrogen shift"}]}

{"reactant": "CC[C@@]1(OC)NC[C@@H]1C", "reactions_kcal_mol": [{"product": "CCC1=NCC1C.CO", "barrier": 52.1, "reaction_energy": 15.0, "error": 0.7, "type": "loss of methanol"}]}